[1,3] hydrogen shift, calculated (gas phase, no zero-point energy; closed-shell steps only; from a machine-learned potential, ±0.5 kcal/mol)

barrier, reaction energy in kcal/mol
O=C=CN([SiH3])C/N=C/S | O=C=CN([SiH3])CNC=S | 29 | -10
C/C([O-])=C\C(=O)CCO | C/C([O-])=C\C(O)=C\CO | 58 | 29
C=C=NC(=O)C(C)=S | C=C=NC(=O)C(=C)S | 61 | 2
COOC(=O)CC=O | COOC(=O)/C=C\O | 62 | -4
COOC(=O)CC=O | COOC(=O)/C=C/O | 62 | 3
C/C([O-])=C\C(=O)CC(C)(C)C | CC(O)=C=C([O-])CC(C)(C)C | 66 | 42
CC1C=C(NN)O1 | CC1C/C(=N/N)O1 | 73 | -19
CN[C@H]([SiH2]O)[C@H](C=O)CO | CNC([SiH2]O)/C(=C\O)CO | 77 | 4
CCCC1=NC(C)=CCC1 | C=C1CCCC(CCC)=N1 | 80 | 1
CCOC(C)/C(N)=C\F | CCO/C(C)=C(/[NH3+])[CH-]F | 81 | 69